Calculated barriers (gas phase, electronic energies; relative to separate molecules; closed-shell steps only; from a machine-learned potential, ±0.6 kcal/mol)

product, barrier (kcal/mol)

C/N=C(\C)C(=N)C(C)=O
C.C/N=C(\C)C#N.[C-]#[O+]	73
C.CC(=O)C#N.[C-]#[N+]C	84
CNC1(C)N=C1C(C)=O	84


C=NCCCO.C=P
OCC/C=N/CCP	21
OCCCN1CCP1	32
C=[N+]([CH-]CCO)PC	33
C=PCNCCCO	38
C=NCCCOCP	39


C=NCC(=C)C.CP(C)C
C.C=NC(C(=C)C)P(C)C	96


C/N=C/[Si](C)(C)C.c1c[nH]cn1
CN1[C@@H]2C=N[C@@H](N2)[C@@H]1[Si](C)(C)C	31


CN(CBr)CC(N)O
CN(CBr)CC=O.N	41
CN(CBr)CC=N.O	57
CN(/C=C/O)CBr.N	71


C=NCOC(C)=O.C=P(C)(C)C
C=NCOC(=C)OP(C)(C)(C)C	14
CC(=O)O/C=N\CP(C)(C)(C)C	20